[1,5] hydrogen shift: 6 computed examples (gas phase, electronic energies; closed-shell steps only)

(barrier, reaction energy; kcal/mol)
C/C(=C/N)C(=O)C(C)(C)C | C/C(C=N)=C(/O)C(C)(C)C | 8.7 ± 0.7 | 6.4 ± 0.7
CC1N=CC=C1Cl | CC1=NC=CC1Cl | 31.3 ± 0.5 | 2.1 ± 0.5
COCC1CCC1=[OH+] | C=[O+]C[C@H]1CC[C@@H]1O | 32.0 ± 0.3 | 18.0 ± 0.3
CN(C)C(=O)C#CNN | C[NH+](C)C([O-])=C=C=NN | 52.1 ± 0.6 | 26.7 ± 0.6
ClC1C=NC=CO1 | ClC1=CN=CCO1 | 53.0 ± 0.5 | 3.6 ± 0.5
CC1=NC(=S)OC1 | C=C1COC(S)=N1 | 86.0 ± 0.6 | 8.6 ± 0.5